Isomers by computed energy, kcal/mol (electronic energies, gas phase; best shapes found; machine-learned potential, ±0.5 kcal/mol)

CC1(C)CCC=CO1  0
CC1(C)C=CCCO1  5
CC(C)C1CC=CO1  7
CC(C)=CCCC=O  9
C=COC(C)(C)C=C  26
CC1(C)O[C@H]2CC[C@H]21  29

COC(C)C(=O)/[NH+]=C/N(C)[O-]  0
COC(C)C(=O)ON(C)C=N  9
C/N=C\NOC(=O)C(C)OC  13
CO/C(C)=C(/O)ON(C)C=N  33

CCC(=O)C(C)N  0
C/C=C(/O)C(C)N  10
CC/C(O)=C(/C)N  11
CC[C@]1(O)C[C@H]1N  20
CC[C@]1(O)N[C@@H]1C  21

C#CC(C)C  0
C=C1CC1C  6
CC1(C)C=C1  20